Calculated reaction path (gas phase, electronic energies; machine-learned potential, ±0.6 kcal/mol)

C#CC#CC(Cl)[SiH2]O → C=C=C=C1[C@H](Cl)[Si@@H]1O

Start (Å)
C -0.8 0.1 -4.1
C -0.3 0.1 -3.0
C 0.2 0.1 -1.7
C 0.6 0.1 -0.6
C 1.1 0.1 0.8
Cl 1.9 -1.4 1.2
Si -0.3 0.4 2.1
O -1.3 -0.9 2.0
H -1.2 0.1 -5.1
H 1.9 0.9 0.9
H -1.1 1.5 1.7
H 0.4 0.5 3.4
H -0.9 -1.8 2.1

Saddle point (Å), 62 kcal/mol above the start
C -1.3 0.7 -2.0
C -0.2 0.3 -2.5
C 0.8 -0.0 -1.7
C 1.3 -0.2 -0.5
C 1.5 -0.3 0.9
Cl 1.8 -2.0 1.5
Si -0.3 0.3 0.9
O -1.2 -0.9 1.4
H -2.3 1.1 -2.3
H 2.3 0.3 1.3
H -1.2 0.7 -0.7
H -0.4 1.5 1.6
H -0.8 -1.7 1.8

Product (Å), 10 kcal/mol from the start
C -1.2 0.6 -3.3
C -0.7 0.5 -2.1
C -0.3 0.3 -0.9
C 0.1 0.2 0.4
C 1.5 -0.3 0.9
Cl 1.8 -2.0 0.7
Si 0.2 0.2 2.2
O -0.5 -0.9 3.1
H -0.6 0.3 -4.1
H 2.4 0.3 0.7
H -2.2 0.9 -3.5
H 0.2 1.5 2.9
H -0.5 -1.8 2.7

Bond lengths, start to saddle to product (Å; atoms in order): Si7–H11 1.47, 1.86, 6.16; C1–H11 5.98, 1.30, 1.08; C4–Si7 2.79, 2.14, 1.81